Calculated reaction energies (electronic energies, gas phase; products apart; closed-shell steps only)

reaction, reaction energy (kJ/mol)
C#C[C@@H](C)[C@](N)(C=O)OC >> C#CC(C)/C(N)=C/O.C=O  +76 ± 3
C#C[C@@H](C)[C@](N)(C=O)OC >> C#CC(C)C(=N)C=O.CO  +58 ± 3
C#C[C@@H](C)[C@](N)(C=O)OC >> C#C[C@@H](C)[C@]1(OC)N[C@@H]1O  +84 ± 3
OC1(ONP)BCC=C1 >> N=P.OC1(O)BCC=C1  -54 ± 3
C/C=C(/CCSC)N=C=O >> C=C/C(CCSC)=N\C=O  +82 ± 3
C/C=C(/CCSC)N=C=O >> CSC[C@@H]1/C(=N\C=O)[C@H]1C  +162 ± 3
C/C=C(/CCSC)N=C=O >> C/C=C(C/C=[S+]\C)\N=C\[O-]  +249 ± 3
C/C=C(/CCSC)N=C=O >> CC=C=CCSC.N=C=O  +136 ± 3
C/C=C(/CCSC)N=C=O >> CSCCC1=NC(=O)CC1  -31 ± 3
C/C=N/C(S)(C#CO)CS >> CC#N.OC=C=C(S)CS  -41 ± 3
C/C=N/C(S)(C#CO)CS >> C/C=N/C(S)=C=CO.C=S  +72 ± 3
C/C=N/C(S)(C#CO)CS >> C/C=N/C(=C=C=O)CS.S  -24 ± 3
C/C=N/C(S)(C#CO)CS >> C/C=N/C(S)(C=C=O)CS  -124 ± 3
N=C1C=N[C@@]2(N)CC[C@@]12N >> [NH-]C1=CN=C(N)CCC1=[NH2+]  +71 ± 9
N=C1C=N[C@@]2(N)CC[C@@]12N >> N=C1CCC(N)=C(N)C=N1  -45 ± 3
N=C1C=N[C@@]2(N)CC[C@@]12N >> N=CC(=N)C1(N)CCC1=N  +69 ± 3
CCC(=O)C(C)(O)S >> CCC(=O)C(C)=S.O  +60 ± 2
CCC(=O)C(C)(O)S >> CCC(=O)C(C)=O.S  +53 ± 2
CCC(=O)C(C)(O)S >> CC[C@@]1(O)O[C@@]1(C)S  +87 ± 2
CCC(=O)C(C)(O)S >> C=C(O)C(=O)CC.S  +70 ± 2
CCC(=O)C(C)(O)S >> CC.CC1(O)SC1=O  +114 ± 2
CCC(=O)C(C)(O)S >> C=C(S)C(=O)CC.O  +63 ± 2
CCC(=O)C(C)(O)S >> C.CCC(=O)C(=O)S  +33 ± 2